Computed reactions, easiest found (electronic energies, gas phase; products apart; closed-shell steps only; machine-learned potential)

C=CC#CN(C)N=C=O

| product | reaction energy (kJ/mol) | barrier (kJ/mol) |
|---|---|---|
| C=CC(=C=NC)OC#N | -55 ± 3 | 103 ± 3 |
| C=CC#CN=C.N#CO | 27 ± 3 | 174 ± 3 |

---

C[C@]12CC[C@@]1(N)C=NO2

| product | reaction energy (kJ/mol) | barrier (kJ/mol) |
|---|---|---|
| C=C(N)/C=N\OC(=C)C | 65 ± 3 | 218 ± 3 |
| C=C.Cc1oncc1N | 35 ± 3 | 238 ± 9 |
| C=C1CCC1(N)/C=N\O | 93 ± 3 | 297 ± 3 |
| C[C@]12CC[C@@]1(N)[C]NO2 | 144 ± 3 | 310 ± 3 |
| CC1=CCC1(N)/C=N\O | 85 ± 3 | 320 ± 3 |
| CC1CCC(=N)C=NO1 | 11 ± 3 | 367 ± 3 |
| CCC1(C)ON=CC1=N | -37 ± 3 | 390 ± 3 |

---

B[C@]12O[C@H]1CC2=S

| product | reaction energy (kJ/mol) | barrier (kJ/mol) |
|---|---|---|
| BC1=C(CC=O)S1 | -31 ± 2 | 80 ± 2 |
| BC1=C([S-])CC=[O+]1 | -56 ± 2 | 87 ± 9 |
| BC1CC(=S)C1=O | -101 ± 2 | 119 ± 2 |

---

CSC[C@]1(F)NP[C@H]1Cl

| product | reaction energy (kJ/mol) | barrier (kJ/mol) |
|---|---|---|
| CSCC1=NPC1Cl.F | 55 ± 3 | 201 ± 3 |
| CSCC12N=[PH]1C2Cl.F | 62 ± 3 | 209 ± 3 |
| CSCC(=N)F.P=CCl | 102 ± 3 | 247 ± 3 |
| CSCC(=N)C(Cl)PF | -67 ± 3 | 254 ± 3 |
| CSCC1(F)C=PN1.Cl | 69 ± 3 | 255 ± 3 |